Calculated reactions, lowest barriers found (gas phase, no zero-point energy; relative to the pair in contact; products in contact)

From C=[O+]C.O=C=CCc1ccncc1

| product | barrier (eV) | reaction energy (eV) | kind |
|---|---|---|---|
| COCC(C#[O+])Cc1ccncc1 | 0.31 ± 0.04 | -1.39 ± 0.04 | addition |
| C=O.C[O+]=C=CCc1ccncc1 | 2.23 ± 0.04 | 0.51 ± 0.04 | substitution at carbon |

From CC(=C=O)c1ccc(F)cc1.C[O-]

| product | barrier (eV) | reaction energy (eV) | kind |
|---|---|---|---|
| C=C([C-]=O)c1ccc(F)cc1.CO | 0.41 ± 0.04 | 0.37 ± 0.04 | hydrogen transfer between molecules |

From C#CCC=C=O.[Br-]

| product | barrier (eV) | reaction energy (eV) | kind |
|---|---|---|---|
| [O-]C1=CCC(Br)=C1 | 1.11 ± 0.02 | -0.25 ± 0.03 |  |
| C#C[O-].C=C=CBr | 2.65 ± 0.03 | 2.29 ± 0.03 |  |
| C#CC/C([O-])=C\Br | 2.89 ± 0.09 | 1.06 ± 0.03 |  |
| O=C=CCBr.[C-]#C | 2.90 ± 0.02 | 2.64 ± 0.03 | substitution at carbon |

From C#CCCC=C=O.[NH4+]

| product | barrier (eV) | reaction energy (eV) | kind |
|---|---|---|---|
| C#CCCCC#[O+].N | 0.42 ± 0.02 | 0.25 ± 0.02 | hydrogen transfer between molecules |
| C=C([NH3+])CCC=C=O | 1.65 ± 0.02 | -0.99 ± 0.02 | addition |
| C#CCC/C=C(\[NH3+])O | 2.08 ± 0.02 | -0.23 ± 0.02 | addition |

From CC=C=O.[Cl-]

| product | barrier (eV) | reaction energy (eV) | kind |
|---|---|---|---|
| C/C=C(\[O-])Cl | 0.19 ± 0.02 | 0.18 ± 0.02 | addition |
| CC#CO.[Cl-] | 1.56 ± 0.02 | 0.65 ± 0.02 | hydrogen shift, carried by another molecule |
| OC1=CC1.[Cl-] | 2.52 ± 0.02 | 1.30 ± 0.02 |  |
| C/C([O-])=C\Cl | 2.77 ± 0.09 | 0.84 ± 0.02 |  |
| C#C[O-].CCl | 3.77 ± 0.02 | 1.77 ± 0.02 | substitution at carbon |

From CC(=C=O)CC#N.[NH4+]

| product | barrier (eV) | reaction energy (eV) | kind |
|---|---|---|---|
| CC(C#[O+])CC#N.N | 0.99 ± 0.02 | 0.94 ± 0.03 | hydrogen transfer between molecules |
| C/C(CC#N)=C(/[NH3+])O | 2.46 ± 0.03 | 0.25 ± 0.02 | addition |
| CC1=CC=[NH+]C1=O.N | 2.90 ± 0.02 | -0.43 ± 0.02 |  |